Computed reactions, easiest found (gas phase, electronic energies; from a machine-learned potential, ±1.5 kJ/mol)

{"reactant": "O=C1O[C@H]2C[C@]1(O)O2", "reactions_kj_mol": [{"product": "O=CCC(=O)C(=O)O", "barrier": 82, "reaction_energy": -104}, {"product": "C=COC(=O)C(=O)O", "barrier": 166, "reaction_energy": -83}, {"product": "CC1OC(=O)C(=O)O1", "barrier": 319, "reaction_energy": -144}]}